Calculated start, saddle point and product (gas phase, electronic energies; ±0.03 eV)

C=C1C[C@H](O)/C(=N/N)O[C@H]1F → NN1C/C(=C\F)CC(O)C1=O ([3,3] sigmatropic shift)

20
reactant, positions in Å
C 0.926 2.038 -1.428
C 0.050 1.310 -0.744
C -0.917 0.329 -1.330
C -0.517 -1.082 -0.880
O -1.613 -1.980 -0.936
C 0.100 -0.991 0.491
N 0.893 -1.872 0.939
N 1.437 -1.669 2.184
O -0.328 0.076 1.276
C -0.017 1.340 0.758
F 1.174 1.763 1.292
H 1.633 2.681 -0.926
H 0.951 1.996 -2.508
H -0.954 0.395 -2.415
H -1.923 0.531 -0.949
H 0.228 -1.499 -1.551
H -2.261 -1.708 -0.282
H 1.658 -2.557 2.599
H 0.876 -1.081 2.786
H -0.787 2.015 1.131

20
transition state, 1.75 eV above the reactant
C 1.281 1.001 -0.838
C -0.050 1.245 -0.597
C -1.050 0.401 -1.331
C -0.830 -1.081 -0.850
O -2.061 -1.723 -0.604
C -0.009 -0.971 0.407
N 1.300 -1.187 0.320
N 1.994 -0.831 1.447
O -0.582 -0.406 1.390
C -0.456 1.681 0.656
F 0.401 2.257 1.480
H 2.050 1.359 -0.170
H 1.588 0.552 -1.770
H -0.921 0.470 -2.408
H -2.073 0.684 -1.092
H -0.305 -1.658 -1.606
H -2.344 -1.428 0.269
H 2.761 -1.461 1.599
H 1.401 -0.686 2.256
H -1.486 1.816 0.948

20
product, -0.77 eV relative to the reactant
C 1.048 0.868 0.422
C 0.080 1.247 -0.653
C -1.282 0.640 -0.557
C -1.116 -0.870 -0.572
O -2.344 -1.512 -0.369
C -0.136 -1.331 0.501
N 0.933 -0.546 0.766
N 1.796 -0.936 1.813
O -0.324 -2.399 1.074
C 0.412 2.053 -1.653
F 1.644 2.577 -1.762
H 0.855 1.450 1.328
H 2.072 1.067 0.115
H -1.926 0.953 -1.377
H -1.767 0.923 0.380
H -0.681 -1.163 -1.536
H -2.140 -2.288 0.171
H 2.491 -1.560 1.418
H 1.240 -1.513 2.438
H -0.251 2.374 -2.443

Changing bonds at start, saddle and product (Å; atoms numbered as listed): O9-C10 1.40, 2.22, 5.27; C1-N7 4.57, 2.48, 1.46